Hydrogen shift: 6 computed examples (gas phase, no zero-point energy; closed-shell steps only; ±0.6 kcal/mol)

reaction energy in kcal/mol
O=C1NCNC1=S | [O-]C1=NC[NH2+]C1=S | +52.9
COCC1=NCCNC1 | COCC1=N[CH-]C[NH2+]C1 | +54.6
CC(C)(Br)C1=NNCC1 | CC(C)(Br)C1=CC[NH2+][N-]1 | +40.2
CC1C(Cl)=C2NN21 | CC1=C(Cl)[C-]2[NH2+]N12 | +3.0
O=C1NCNC1=S | O=C1[NH2+]CN=C1[S-] | +45.6
N=C1CCSC2=C1SCN2 | [NH-]C1=C2SCN=C2[SH+]CC1 | +55.3